Loss of methane: 6 computed examples (gas phase, no zero-point energy; products apart; closed-shell steps only)

(barrier, reaction energy; kcal/mol)
CC/C=C/NCC>>C.C=N/C=C/CC  86 ± 2  17 ± 1
CC1=NCPN1>>C.C1N=C2N=[PH]12  105 ± 1  71 ± 1
C=CC(C)(Cl)NC>>C.C=C/C(Cl)=N/C  106 ± 1  12 ± 1
CC/C(=C\N[SiH3])C(=O)CS>>C.C=C(/C=N/[SiH3])C(=O)CS  74 ± 1  27 ± 1
C[C@@H]1CN1[C@](C)(O)C(=O)Cl>>C.CC1CN1C(=O)C(=O)Cl  88 ± 1  9 ± 1
CC12CCOCC1=C2N>>C.NC1=C2CCOC=C12  95 ± 1  33 ± 1